Calculated barriers (electronic energies, gas phase; closed-shell steps only; machine-learned potential)

Start: C[N+]1=C(Cl)C12[BH2-]C2(O)O

| product | barrier (kcal/mol) |
|---|---|
| C[NH+]1C(Cl)=C1[BH2-]C(=O)O | 6.0 ± 0.6 |

---

Start: CC(=O)CCC(=O)NCC1CC1

| product | barrier (kcal/mol) |
|---|---|
| CC1=CCC(O)(NCC2CC2)O1 | 42.5 ± 0.8 |
| CC1(O)CC=C(NCC2CC2)O1 | 52.6 ± 0.9 |
| CC1(O)CC/C(=N/CC2CC2)O1 | 54.9 ± 0.8 |
| C=C(C)CNC(=O)CCC(C)=O | 70.9 ± 2.2 |
| CCC1CN1C(=O)CCC(C)=O | 74.3 ± 0.9 |
| C=C1CC1.CC(=O)CCC(=N)O | 76.3 ± 0.8 |
| CCC(C)=O.O=C=NCC1CC1 | 87.2 ± 0.8 |

---

Start: O=C1O[C@@]2(P)C[C@@H]12

| product | barrier (kcal/mol) |
|---|---|
| O=C=CCC(=O)P | 24.7 ± 0.5 |
| O=C=O.PC1=CC1 | 45.7 ± 0.5 |
| OC1=CCC(=P)O1 | 58.7 ± 0.5 |
| O=C(O)C1CC1=P | 62.0 ± 0.5 |

---

Start: O=C1NC(=O)C(CCO)N1

| product | barrier (kcal/mol) |
|---|---|
| O=C1N=C(O)NC1CCO | 55.7 ± 0.7 |
| O=C1N=C(O)C(CCO)N1 | 57.3 ± 0.7 |
| O=C1N[C@@H]2CCO[C@@]2(O)N1 | 63.9 ± 0.7 |
| NC(=O)C1CCOC(=O)N1 | 68.8 ± 0.7 |
| C=CC1NC(=O)NC1=O.O | 71.3 ± 0.7 |
| C=CO.O=c1[nH]cc(O)[nH]1 | 73.6 ± 0.7 |
| NC(=O)C(CCO)N=C=O | 79.5 ± 0.7 |
| NC(CCO)C(=O)N=C=O | 86.1 ± 0.7 |
| CCO.O=C1C=NC(=O)N1 | 107.7 ± 0.7 |